Calculated reactions (gas phase, no zero-point energy; relative to separate molecules; closed-shell steps only; machine-learned potential)

NC1=C=CC(CF)CC1

| product | barrier (kJ/mol) | kind |
|---|---|---|
| N=C1C=CC(CF)CC1 | 118 ± 3 | [1,3] hydrogen shift |
| C#CC(=C)N.C=CCF | 218 ± 3 | retro-[4+2] cycloaddition |
| C=C1C=C=C(N)CC1.F | 257 ± 3 | loss of hydrogen fluoride |
| NC1=C[C@@H]2[C@@H](F)[C@@H]2CC1 | 296 ± 3 |  |


C#CN1C=C[C@@]2(Cl)O[C@H]2O1

| product | barrier (kJ/mol) | kind |
|---|---|---|
| C#C/[N+]([O-])=C/C=C(/Cl)C=O | 46 ± 3 |  |
| C#C/N=C/C=C(/Cl)OC=O | 53 ± 3 |  |
| C#C/N=C/C=C(\Cl)OC=O | 89 ± 9 |  |


CC(=S)C(S)Cl.N#CC1=CS1

| product | barrier (kJ/mol) | kind |
|---|---|---|
| CC(=S)C(Cl)[SH+]/C(C#N)=C/[S-] | 39 ± 3 |  |
| CC(=S)C(Cl)[SH+]/C=C(/[S-])C#N | 57 ± 3 |  |


CC(C=O)C1(Cl)CC1

| product | barrier (kJ/mol) | kind |
|---|---|---|
| C=C(CCl)C(C)C=O | 244 ± 9 |  |
| CC(C=O)=C1CC1.Cl | 261 ± 2 | loss of hydrogen chloride |
| C/C=C(/Cl)CCC=O | 271 ± 2 |  |
| C/C=C(/Cl)C(C)C=O | 284 ± 9 |  |
| C/C(=C/O)C1(Cl)CC1 | 298 ± 2 | [1,3] hydrogen shift |
| CC(C=O)C1=CC1.Cl | 302 ± 2 | loss of hydrogen chloride |
| C=C[C@@H](Cl)[C@H](C)C=O | 305 ± 2 |  |
| C/C=C\O.ClC1=CC1 | 329 ± 2 |  |


CO[C@@H]1S[C@H]1N.NP1CCCC1

| product | barrier (kJ/mol) | kind |
|---|---|---|
| CO[C@H](S)[C@H](N)[C@H]1CCCP1N | 219 ± 4 |  |


C=C=CC1=C(O)C1Cl

| product | barrier (kJ/mol) | kind |
|---|---|---|
| C=C(Cl)/C=C1C=C\1O | 121 ± 2 | [1,5] shift of a group |
| C=C=C=C1C=C1O.Cl | 168 ± 2 | loss of hydrogen chloride |
| C=C/C=C1/C(=O)C1Cl | 214 ± 2 | [1,5] hydrogen shift |
| C=C=CC(=C=O)CCl | 264 ± 3 |  |
| C=C=C[C@@H]1C(=O)[C@H]1Cl | 290 ± 2 |  |


O=C1N/C1=C\F.SC1NC=CO1

| product | barrier (kJ/mol) | kind |
|---|---|---|
| O=C1N=C1[C@@H](F)[C@H]1CN[C@H](S)O1 | 91 ± 4 | addition |
| O=C1N[C@@H]1[C@@H](F)[C@@H]1C=N[C@H](S)O1 | 134 ± 4 | addition |
| O=C1N[C@@H]1[C@@H](F)S[C@@H]1NC=CO1 | 184 ± 9 | addition |
| O=C1N[C@@]1(CF)S[C@@H]1NC=CO1 | 184 ± 9 | addition |


CC(=O)OCC(=O)[O-]

| product | barrier (kJ/mol) | kind |
|---|---|---|
| C=C([O-])OCC(=O)O | 98 ± 1 | [1,6] hydrogen shift |
| O=C1CC([O-])(O)CO1 | 183 ± 1 |  |
| CC1(O)OC=C([O-])O1 | 203 ± 2 |  |
| CC(=O)O/C=C(\[O-])O | 225 ± 2 | [1,3] hydrogen shift |